Computed activation energies (electronic energies, gas phase; relative to separate molecules; closed-shell steps only)

reaction, barrier (kJ/mol)
C[C@@H](F)[C@@](C)(S)NC=O >> CC(=S)C(C)F.NC=O  200 ± 3
C[C@@H](F)[C@@](C)(S)NC=O >> C[C@@H](F)[C@@](C)(S)/N=C/O  201 ± 3
C[C@@H](F)[C@@](C)(S)NC=O >> CC(=N)C(C)F.O=CS  226 ± 3
C[C@@H](F)[C@@](C)(S)NC=O >> C/C(=N/C=O)C(C)F.S  251 ± 3
C[C@@H](F)[C@@](C)(S)NC=O >> C=C(S)C(C)F.N=CO  276 ± 3
C[C@@H](F)[C@@](C)(S)NC=O >> C=CC(C)(S)NC=O.F  284 ± 3
CC#CC/C(O)=[O+]/C >> C/[O+]=C1/CC=C(C)O1  117 ± 2
CC#CC/C(O)=[O+]/C >> C/C=C1\C/C(=[O+]/C)O1  119 ± 1
CC#CC/C(O)=[O+]/C >> CC=C=C/C(O)=[O+]/C  242 ± 2
B1CC=NC1.BC=C=O >> BC(C=O)B1CC=NC1  63 ± 3
B1CC=NC1.BC=C=O >> B/C=C(\O)N1C=CBC1  138 ± 3
CC(=N)OC=O.FC1=NCNC1 >> C[C@@H](N[C@]1(F)CNC=N1)OC=O  160 ± 4
CC(=N)OC=O.FC1=NCNC1 >> C[C@@](N)(OC=O)[C@]1(F)CNC=N1  183 ± 4
CC(=N)OC=O.FC1=NCNC1 >> CC(=N)O[C@@H](O)[C@@]1(F)CNC=N1  211 ± 4
CC(=N)OC=O.FC1=NCNC1 >> CC(=N)OC(O)N1CNC=C1F  219 ± 4
CC1=NO[SiH2]CC1(C)C >> CC1=N[SiH](O)CC1(C)C  239 ± 9
CC1=NO[SiH2]CC1(C)C >> C=C1NO[SiH2]CC1(C)C  264 ± 3
CC1=NO[SiH2]CC1(C)C >> C/N=C1/O[SiH2]CC1(C)C  307 ± 3
C=C(O)/C(O)=C\C >> CC1CC(O)=C1O  191 ± 1
C=C(O)/C(O)=C\C >> C=C(O)C1(O)CC1  304 ± 1